Computed reactions, easiest found (gas phase, no zero-point energy; products apart; from a machine-learned potential, ±2 kJ/mol)

Reactant: C/C=C(\C)SC(O)Cl
Product: C/C=C(\C)SC=O.Cl
Reaction energy: 9 kJ/mol
Barrier: 97 kJ/mol

Reactant: C/C=C(\C)SC(O)Cl
Product: CCC(C)=S.O=CCl
Reaction energy: 22 kJ/mol
Barrier: 126 kJ/mol

Reactant: C=CC(=C=O)OC(C)(C)C
Product: C=C(C)C.C=CC(=O)C=O
Reaction energy: 13 kJ/mol
Barrier: 192 kJ/mol

Reactant: C=CC(=C=O)OC(C)(C)C
Product: C/C=C1/OC(C)(C)CC1=O
Reaction energy: -144 kJ/mol
Barrier: 332 kJ/mol